Calculated reactions, lowest barriers found (gas phase, no zero-point energy; ±0.5 kcal/mol)

product, barrier, reaction energy (kcal/mol)

# BC(=O)/C(Cl)=C/C
C/C=C(\Cl)[BH2-]C#[O+]	21.1	-21.5
C/C=C(\Cl)C1BO1	40.0	-18.6
BC1=C(Cl)C(C)O1	46.0	17.0
B/C(O)=C(\Cl)C=C	69.0	2.3